Calculated reactions, lowest barriers found (gas phase, no zero-point energy; products apart; from a machine-learned potential)

{
  "reactant": "C=C(N)N",
  "reactions_kj_mol": [
    {
      "product": "C=C([NH-])[NH3+]",
      "barrier": 227,
      "reaction_energy": 182,
      "error": 1,
      "type": "[1,3] hydrogen shift"
    },
    {
      "product": "CC(=N)N",
      "barrier": 233,
      "reaction_energy": -40,
      "error": 1,
      "type": "[1,3] hydrogen shift"
    },
    {
      "product": "[CH-]=C(N)[NH3+]",
      "barrier": 334,
      "reaction_energy": 310,
      "error": 1,
      "type": "[1,3] hydrogen shift"
    },
    {
      "product": "C#CN.N",
      "barrier": 448,
      "reaction_energy": 170,
      "error": 1,
      "type": "loss of ammonia"
    }
  ]
}
{
  "reactant": "C=CCN(O)C(=C)C",
  "reactions_kj_mol": [
    {
      "product": "C=CC[N+]([O-])=C(C)C",
      "barrier": 119,
      "reaction_energy": -23,
      "error": 2,
      "type": "[1,4] hydrogen shift"
    },
    {
      "product": "C=CCC/C(C)=N\\O",
      "barrier": 129,
      "reaction_energy": -77,
      "error": 2,
      "type": "[3,3] sigmatropic shift"
    },
    {
      "product": "C=CCC/C(C)=N/O",
      "barrier": 142,
      "reaction_energy": -76,
      "error": 2,
      "type": "[3,3] sigmatropic shift"
    },
    {
      "product": "C=C1CC(C)CN1O",
      "barrier": 220,
      "reaction_energy": -83,
      "error": 2
    },
    {
      "product": "C=C/C=N\\C(=C)C.O",
      "barrier": 253,
      "reaction_energy": -115,
      "error": 2,
      "type": "loss of water"
    }
  ]
}